Calculated reactions, lowest barriers found (gas phase, no zero-point energy; products apart)

reaction, barrier, reaction energy (eV)
CN(C)NC(=S)Nc1ccc(C#N)cc1>>CN(C)/N=C(\[S-])[NH2+]c1ccc(C#N)cc1,2.02 ± 0.05,+1.15 ± 0.05
CN(C)NC(=S)Nc1ccc(C#N)cc1>>CN(C)N=C=S.N#CC1=CCC(=N)C=C1,3.17 ± 0.05,+2.06 ± 0.05
C=C(C)NC(N)=S>>CC(C)=[NH+]C(=N)[S-],1.54 ± 0.02,+0.87 ± 0.02
C=C(C)NC(N)=S>>C=C(C)/N=C(\N)S,1.68 ± 0.02,+0.55 ± 0.02
C=C(C)NC(N)=S>>C=C(C)NC(=N)S,1.79 ± 0.02,+0.60 ± 0.02
C=C(C)NC(N)=S>>C=C(C)/N=C(/[NH3+])[S-],2.01 ± 0.02,+1.29 ± 0.02
C=C(C)NC(N)=S>>C=C(C)[NH2+]C(=N)[S-],2.13 ± 0.02,+1.33 ± 0.02
C=C(C)NC(N)=S>>CC(C)=N.N=C=S,2.51 ± 0.02,+0.71 ± 0.02
C=C(C)NC(N)=S>>CC(C)=NC(N)=S,2.82 ± 0.02,-0.06 ± 0.02
C=C(C)NC(N)=S>>C#CC.N=C(N)S,3.16 ± 0.02,+2.03 ± 0.02
C=C(C)NC(N)=S>>C=C=C.N=C(N)S,3.17 ± 0.02,+2.09 ± 0.02
C=C(C)NC(N)=S>>CC1CSC(N)=N1,3.32 ± 0.02,-0.32 ± 0.02